Addition, calculated barrier and reaction energy (gas phase, electronic energies; relative to the pair in contact; from a machine-learned potential)

(barrier, reaction energy; eV)
CC(=O)[O-].N=CCBr | C=C([O-])OC(N)CBr | 1.95 ± 0.02 | 0.89 ± 0.02
C=CCC=N.C=[NH2+] | C=CC/C=[NH+]\CN | 0.60 ± 0.02 | -0.35 ± 0.02
CC#CC(C)=N.[F-] | C/[C-]=C(\F)C(C)=N | 0.54 ± 0.02 | 0.38 ± 0.02
N=CCc1ccc(Cl)cc1.[CH2-]C#N | N#CCC1C=C(Cl)[CH-]C=C1CC=N | 0.67 ± 0.04 | 0.13 ± 0.04
C#CC(C)=N.C[O-] | COC=C=C(C)[NH-] | 0.37 ± 0.02 | -0.68 ± 0.02
CC(=N)c1ccc(C(F)(F)F)cc1.[CH2-]C#N | CC(=N)C1(CC#N)C=C[C-](C(F)(F)F)C=C1 | 0.46 ± 0.05 | -0.07 ± 0.05
N=CC[N+](=O)[O-].O=P([O-])(O)O | NC(C[N+](=O)[O-])OP(=O)([O-])O | 0.53 ± 0.03 | -0.53 ± 0.03
C#CCC=N.[F-] | [CH-]=C(F)CC=N | 0.63 ± 0.02 | 0.49 ± 0.02
CC#CC(C)=N.[F-] | CC([NH-])=C=C(C)F | 0.56 ± 0.02 | 0.31 ± 0.02
N=CCc1ccccc1.O=P([O-])(O)O | NC(Cc1ccccc1)OP(=O)([O-])O | 0.72 ± 0.04 | -0.32 ± 0.04
C=C[O-].CC(=N)CF | CC(N)(/C=C\[O-])CF | 1.55 ± 0.02 | -0.80 ± 0.02
N=CCC(=O)O.[Br-] | NC(Br)CC(=O)[O-] | 1.42 ± 0.02 | 0.89 ± 0.02